Lowest calculated barriers found (gas phase, no zero-point energy; products apart, ions in contact; closed-shell steps only)

Start: O=CC(Cl)CC[O-]
- [O-][C@@H]1OCC[C@@H]1Cl: barrier 2 ± 1 kcal/mol, reaction energy -10 ± 1 kcal/mol  (ring closure (ring of 5))
- [O-]/C=C(\Cl)CCO: barrier 5 ± 1 kcal/mol, reaction energy -13 ± 1 kcal/mol  ([1,4] hydrogen shift)
- O=C=CCCO.[Cl-]: barrier 14 ± 1 kcal/mol, reaction energy -30 ± 1 kcal/mol  (loss of chloride)
- C=CC=O.C=O.[Cl-]: barrier 17 ± 1 kcal/mol, reaction energy -23 ± 1 kcal/mol
- O=C/C=C\CO.[Cl-]: barrier 36 ± 1 kcal/mol, reaction energy -40 ± 1 kcal/mol  (loss of chloride)
- C1CO1.[O-]/C=C/Cl: barrier 41 ± 1 kcal/mol, reaction energy 24 ± 1 kcal/mol

* * *

Start: C#CCCP(=O)(O)O
- C#CCCP(=O)=O.O: barrier 52 ± 1 kcal/mol, reaction energy 45 ± 1 kcal/mol  (loss of water)
- C=C1CCP(=O)(O)O1: barrier 54 ± 1 kcal/mol, reaction energy -20 ± 1 kcal/mol
- C#CC1CP1(O)(O)O: barrier 65 ± 1 kcal/mol, reaction energy 54 ± 1 kcal/mol
- C#CCC=P(O)(O)O: barrier 68 ± 1 kcal/mol, reaction energy 44 ± 1 kcal/mol  ([1,3] hydrogen shift)
- C=C=COP(=C)(O)O: barrier 73 ± 1 kcal/mol, reaction energy 55 ± 1 kcal/mol  ([3,3] sigmatropic shift)
- O[PH]1(O)CC=C=CO1: barrier 100 ± 1 kcal/mol, reaction energy 68 ± 1 kcal/mol

* * *

Start: CCCC(C)C(C)=O
- C/C=C(/C)O.C=CC: barrier 63 ± 1 kcal/mol, reaction energy 34 ± 1 kcal/mol  (loss of propene)
- C=C(O)C(C)CCC: barrier 68 ± 1 kcal/mol, reaction energy 11 ± 1 kcal/mol  ([1,3] hydrogen shift)
- CCC/C(C)=C(\C)O: barrier 73 ± 1 kcal/mol, reaction energy 11 ± 1 kcal/mol  ([1,3] hydrogen shift)
- C[C@@H]1CCC[C@]1(C)O: barrier 79 ± 2 kcal/mol, reaction energy -3 ± 1 kcal/mol
- C=CCCC.CC=O: barrier 85 ± 1 kcal/mol, reaction energy 31 ± 1 kcal/mol  (loss of acetaldehyde)
- C=C=O.CCCCC: barrier 89 ± 1 kcal/mol, reaction energy 29 ± 1 kcal/mol  (loss of ketene)
- C.CC1CCCC1=O: barrier 92 ± 1 kcal/mol, reaction energy 4 ± 1 kcal/mol  (loss of methane)
- C=CC.CCC(C)=O: barrier 103 ± 1 kcal/mol, reaction energy 23 ± 1 kcal/mol  (loss of propene)